Lowest calculated barriers found (gas phase, no zero-point energy; closed-shell steps only; machine-learned potential)

Start: C[C@@H]1OCO[C@@]1(CO)N(C)C

| product | barrier (kcal/mol) | reaction energy (kcal/mol) | kind |
|---|---|---|---|
| CC(OCO)/C(=C\O)N(C)C | 57.1 ± 0.8 | 9.4 ± 0.8 |  |
| CC(OCN(C)C)C(=O)CO | 66.5 ± 0.8 | 0.3 ± 0.8 |  |
| CCC(CO)(OC=O)N(C)C | 91.3 ± 2.1 | -12.5 ± 0.8 |  |